Computed reactions and barriers (gas phase, electronic energies; reactants and products apart; machine-learned potential, ±0.03 eV)

N=C=C(C[OH:1])O[CH:2]=[NH:3] → N=C=C1C[O:1][CH:2]([NH2:3])O1 (rearrangement): broken O1–H4; formed O1–C2, N3–H4; barrier 2.02 eV, ΔE -0.15 eV

N=[CH:4][O:3][C:2](=C=[NH:1])CO → N=[C:4]=[O:3].OC[C:2]#C[NH2:1] (loss of isocyanic acid): broken C2–O3, C4–H5; formed N1–H5; barrier 2.81 eV, ΔE -0.06 eV

ClNC[CH:4]=[CH2:3].N=c1s[nH:2]c[cH:1]1 → N=C1S[N:2]=C[C@H:1]1[C@@H:4](CNCl)[CH3:3] (addition): broken N2–H5; formed C1–C4, H5–C3; barrier 1.33 eV, ΔE -1.27 eV

ClNC[CH:4]=[CH2:3].N=c1s[nH:2]c[cH:1]1 → N=C1S[N:2]=C[CH:1]1[CH2:3][CH2:4]CNCl (addition): broken N2–H5; formed C1–C3, H5–C4; barrier 1.41 eV, ΔE -1.23 eV

ClN[CH2:4]C=[CH2:3].N=c1s[nH][cH:2][cH:1]1 → N=C1SN[CH2:2][CH:1]1[CH2:3]/C=[CH:4]/NCl (addition): broken C4–H5; formed C1–C3, C2–H5; barrier 1.81 eV, ΔE -0.86 eV

C=CCNCl.N=c1s[nH:2]c[cH:1]1 → C=CCNCl.N=C1S[N:2]=C[CH2:1]1 (hydrogen shift, carried by another molecule): broken N2–H3; formed C1–H3; barrier 2.49 eV, ΔE -0.05 eV